Easiest reactions found, calculated (electronic energies, gas phase; reactants and products apart; machine-learned potential)

# C#CCO[C@H](C)[C@H](C)CO
- C=C=C.CC(=O)C(C)CO: Ea = 196 ± 2 kJ/mol   energy change -18 ± 2 kJ/mol
- C#CCOC(C)C(=C)C.O: Ea = 313 ± 2 kJ/mol   energy change 42 ± 2 kJ/mol  (loss of water)
- C#CC=O.CCC(C)CO: Ea = 386 ± 9 kJ/mol   energy change 42 ± 2 kJ/mol
- C#CCOC(C)CC.C=O: Ea = 397 ± 2 kJ/mol   energy change 87 ± 2 kJ/mol  (loss of formaldehyde)


# CBC(C)/C(O)=C/S
- C/C=C(/O)C1[SH+][BH-]1C: Ea = 49 ± 2 kJ/mol   energy change -7 ± 2 kJ/mol
- CBO.CC=C=CS: Ea = 148 ± 2 kJ/mol   energy change -2 ± 2 kJ/mol
- CB1[C@H](C)[C@H](O)[C@H]1S: Ea = 158 ± 2 kJ/mol   energy change 15 ± 2 kJ/mol
- CC1[B-]2(C)OC12C=[SH+].[H][H]: Ea = 164 ± 2 kJ/mol   energy change -1 ± 2 kJ/mol  (loss of hydrogen)
- C[BH-]1[SH+]CC(=O)C1C: Ea = 257 ± 2 kJ/mol   energy change -64 ± 2 kJ/mol


# C=C(CC)ON=C=CC
- C=C(CC)OC(C)C#N: Ea = 50 ± 3 kJ/mol   energy change -243 ± 3 kJ/mol  ([1,3] shift of a group)


# COC(C)/C(C)=C/CO
- C/C=C(\C)CCO.C=O: Ea = 204 ± 2 kJ/mol   energy change 41 ± 2 kJ/mol  (loss of formaldehyde)
- C/C=C(/C)CCO.C=O: Ea = 216 ± 2 kJ/mol   energy change 40 ± 2 kJ/mol  (loss of formaldehyde)
- C=CC(=C)C(C)OC.O: Ea = 269 ± 2 kJ/mol   energy change 41 ± 2 kJ/mol  (loss of water)
- C=C[C@](C)(O)[C@@H](C)OC: Ea = 276 ± 2 kJ/mol   energy change -11 ± 2 kJ/mol  ([1,3] shift of a group)
- CO[C@H](C)[C@@H](C)[C@@H]1CO1: Ea = 313 ± 2 kJ/mol   energy change 47 ± 2 kJ/mol
- C/C=C(C)\C=C\O.CO: Ea = 363 ± 2 kJ/mol   energy change 41 ± 2 kJ/mol  (loss of methanol)


# C=C=C(S)CC.Cl[C@H]1PS[C@H]1Cl
- C=C1S[C@@H](Cl)[C@@H](Cl)P[C@]1(S)CC: Ea = 138 ± 4 kJ/mol   energy change -137 ± 4 kJ/mol
- CC/C(S)=C1\C[C@@H](Cl)PS[C@H]1Cl: Ea = 289 ± 9 kJ/mol   energy change -228 ± 4 kJ/mol


# C=N/C(C)=C\Br.N/C=C(/Cl)Br
- C/C(=C/Br)NCC(Cl)(Br)C=N: Ea = 106 ± 3 kJ/mol   energy change -123 ± 3 kJ/mol  (addition)
- C=NC(=C)[C@H](Br)[C@H](N)[C@H](Cl)Br: Ea = 144 ± 3 kJ/mol   energy change -102 ± 3 kJ/mol  (addition)
- CC1=NC[C@H](N)[C@](Cl)(Br)[C@H]1Br: Ea = 148 ± 3 kJ/mol   energy change -204 ± 3 kJ/mol  ([4+2] cycloaddition)


# C#CC1=CCCCS1
- C#CC(=S)C=C.C=C: Ea = 228 ± 2 kJ/mol   energy change 182 ± 2 kJ/mol  (retro-[4+2] cycloaddition)
- C#CC(=S)CCC=C: Ea = 319 ± 2 kJ/mol   energy change 87 ± 2 kJ/mol
- C#C/C(S)=C/CC=C: Ea = 319 ± 9 kJ/mol   energy change 92 ± 2 kJ/mol


# CC1=NCC1=N.PN1C=CCC1
- C[C@]1([C@@H]2CCN(P)C2)N=CC1=N: Ea = 129 ± 4 kJ/mol   energy change -74 ± 4 kJ/mol  (addition)
- C=C1C(=N)CN1C1CCCN1P: Ea = 151 ± 4 kJ/mol   energy change -65 ± 4 kJ/mol  (addition)
- C[C@]1([C@H]2CCCN2P)N=CC1=N: Ea = 165 ± 4 kJ/mol   energy change -86 ± 4 kJ/mol  (addition)